Retro-[2+1] cycloaddition, calculated reaction energy (electronic energies, gas phase; products apart; from a machine-learned potential, ±0.5 kcal/mol)

(reaction energy; kcal/mol)
- C[C@](O)(F)[C@@H]1OC1=O → CC(O)(F)C=O.[C-]#[O+]: -12.3
- O=C1CC1(S)Br → C=C(S)Br.[C-]#[O+]: -20.0
- CC1=NC1=O → CC#N.[C-]#[O+]: -33.7
- CNNC1(Br)NC1=O → CNNC(=N)Br.[C-]#[O+]: -30.2